Calculated relative energies of isomers, kcal/mol (gas phase, electronic energies; best shapes found; from a machine-learned potential)

isomer,energy
C=C(F)CC(F)C(=N)F,0.0
C=C(F)CN/C(F)=C\F,21.5 ± 0.6
CC1(F)CN1/C(F)=C\F,31.7 ± 0.6
C=C(F)[CH-]/[NH+]=C(/F)CF,43.2 ± 0.6

isomer,energy
CC(C)C1=NC(C)C(=O)C1,0.0
CC(C)C1=NCCC(=O)C1,2.2 ± 0.7
C=CC(=O)CC(=N)C(C)C,16.8 ± 0.7
CC(C)C1=[NH+]CC=C([O-])C1,39.8 ± 0.7
C=C=C(O)CC(=N)C(C)C,41.1 ± 0.7

isomer,energy
C[SiH]1CCC2(CNC2)C1,0.0
CC[SiH](C)C#CCNC,15.5 ± 0.6
CC[SiH](C)C=C1CNC1,16.9 ± 0.6
CC[SiH](C)CC12CN1C2,28.8 ± 0.6

isomer,energy
N#CC(=N)C1CCCO1,0.0
N=C1C(=N)[C@H]2C[C@@H]1CO2,5.6 ± 0.6
N#CC(=N)/C=C/CCO,9.3 ± 0.6
C=CCC(O)C(=N)C#N,10.9 ± 0.6

isomer,energy
CN1NOC(C)(Br)C1=O,0.0
C=NC(=O)C(C)(Br)ON,6.2 ± 0.6
CN1N2O[C@](C)(Br)[C@@]12O,42.3 ± 0.6
C/C(Br)=C(\[O-])N(C)[NH+]=O,55.3 ± 2.1

isomer,energy
CC(S)(N=O)OCO,0.0
CC1(OCO)SN1O,1.1 ± 0.6
CC([S-])([NH+]=O)OCO,7.1 ± 0.6